Computed reactions, easiest found (gas phase, no zero-point energy; reactants and products apart; closed-shell steps only; from a machine-learned potential)

{"reactant": "C=NC1(C)CC1=S", "reactions_kcal_mol": [{"product": "C=C1SCN=C1C", "reaction_energy": -47.0, "barrier": 16.2, "error": 0.5, "type": "[3,3] sigmatropic shift"}, {"product": "C=NC1(C)SC1=C", "reaction_energy": -13.9, "barrier": 18.4, "error": 0.5, "type": "[1,3] shift of a group"}]}

{"reactant": "O=C1OC[C@H](CF)[C@H]1Oc1ccccc1", "reactions_kcal_mol": [{"product": "O=C1C=C(CF)CO1.O=C1C=CC=CC1", "reaction_energy": 27.3, "barrier": 55.0, "error": 1.1}, {"product": "C=C1COC(=O)C1Oc1ccccc1.F", "reaction_energy": 13.8, "barrier": 66.6, "error": 1.1, "type": "loss of hydrogen fluoride"}, {"product": "O=C[C@H](CF)[C@H](C=O)Oc1ccccc1", "reaction_energy": 21.8, "barrier": 83.8, "error": 1.1}]}

{"reactant": "[CH2+]/C=C\\C(CO)CCl", "reactions_kcal_mol": [{"product": "C=CCC(C=[OH+])CCl", "reaction_energy": -12.9, "barrier": 18.4, "error": 0.6, "type": "[1,3] hydrogen shift"}, {"product": "C/C=C\\C([CH+]Cl)CO", "reaction_energy": 11.2, "barrier": 24.2, "error": 0.6, "type": "[1,5] hydrogen shift"}, {"product": "C=C/C=C(\\C[OH2+])CCl", "reaction_energy": -11.0, "barrier": 25.3, "error": 0.6, "type": "[1,3] hydrogen shift"}]}

{"reactant": "C=C=C1CCN=C1OC=O", "reactions_kcal_mol": [{"product": "C=C=C1CCN(C=O)C1=O", "reaction_energy": -19.8, "barrier": 28.6, "error": 0.7, "type": "[1,3] shift of a group"}, {"product": "C=CC1=C(OC=O)N=CC1", "reaction_energy": -12.5, "barrier": 75.6, "error": 0.7, "type": "[1,5] hydrogen shift"}, {"product": "O=C1CC=C2CCN=C2O1", "reaction_energy": -35.5, "barrier": 105.6, "error": 0.7}]}

{"reactant": "C=C(S)CNC.Cc1nc[nH]c1N", "reactions_kcal_mol": [{"product": "CNC[C@](C)(S)[C@]1(C)N=CNC1=N", "reaction_energy": -16.3, "barrier": 33.0, "error": 0.9, "type": "addition"}]}

{"reactant": "CCOC(S)/C(Cl)=C/OC", "reactions_kcal_mol": [{"product": "CCO.CO/C=C(\\Cl)C=S", "reaction_energy": 10.0, "barrier": 38.7, "error": 0.7, "type": "loss of ethanol"}, {"product": "CC=O.COC/C(Cl)=C/S", "reaction_energy": 4.1, "barrier": 47.9, "error": 0.7, "type": "loss of acetaldehyde"}, {"product": "CC=O.COC/C(Cl)=C\\S", "reaction_energy": 5.9, "barrier": 49.4, "error": 0.7, "type": "loss of acetaldehyde"}, {"product": "CCO[C@H]([S-])[C@@H](Cl)/C=[O+]/C", "reaction_energy": 45.1, "barrier": 52.2, "error": 2.1, "type": "[1,3] hydrogen shift"}, {"product": "CCOC=S.CO/C=C/Cl", "reaction_energy": 9.6, "barrier": 55.4, "error": 2.1}, {"product": "CCO[C@H]1S[C@@]1(Cl)COC", "reaction_energy": -0.3, "barrier": 57.4, "error": 2.1}, {"product": "C=C.CO/C=C(\\Cl)C(O)S", "reaction_energy": 18.0, "barrier": 69.4, "error": 0.7, "type": "loss of ethylene"}, {"product": "CCOC(S)=C=COC.Cl", "reaction_energy": 29.2, "barrier": 80.4, "error": 0.7, "type": "loss of hydrogen chloride"}]}

{"reactant": "Cc1coc(C)c1O", "reactions_kcal_mol": [{"product": "CC1=COC(C)C1=O", "reaction_energy": -6.1, "barrier": 69.8, "error": 0.4}, {"product": "C=C=C(O)/C(C)=C\\O", "reaction_energy": 34.1, "barrier": 82.5, "error": 0.4}, {"product": "C=C1OCC(C)=C1O", "reaction_energy": 9.5, "barrier": 84.2, "error": 0.4, "type": "[1,5] hydrogen shift"}, {"product": "Cc1[c-][oH+]c(C)c1O", "reaction_energy": 81.2, "barrier": 89.6, "error": 0.3, "type": "[1,2] hydrogen shift"}]}

{"reactant": "C=CC(C=C)(C(C)=S)C(N)F", "reactions_kcal_mol": [{"product": "C=CC(C=C)=C(C)S.N=CF", "reaction_energy": 13.0, "barrier": 33.2, "error": 0.8}, {"product": "C=CC(C=C)(C=N)C(C)=S.F", "reaction_energy": 14.1, "barrier": 38.9, "error": 0.8, "type": "loss of hydrogen fluoride"}, {"product": "C=C[C@]1([C@@H](N)F)CCSC1=C", "reaction_energy": -21.9, "barrier": 62.8, "error": 0.8}, {"product": "C=C/C(=C\\C)C(N)F.C=C=S", "reaction_energy": 19.1, "barrier": 62.9, "error": 0.8}, {"product": "C=CC1(C=C)[C@H](F)NS[C@H]1C", "reaction_energy": -2.2, "barrier": 73.0, "error": 0.8}, {"product": "C=C[C@]1(C(C)=S)[C@@H](C)N[C@H]1F", "reaction_energy": 4.0, "barrier": 74.1, "error": 0.8}]}

{"reactant": "C/C=N/C=C/F", "reactions_kcal_mol": [{"product": "C[C@H]1N=C[C@@H]1F", "reaction_energy": 7.7, "barrier": 36.9, "error": 0.4, "type": "ring closure (ring of 4)"}, {"product": "C=CN/C=C/F", "reaction_energy": 8.1, "barrier": 70.3, "error": 0.5, "type": "[1,3] hydrogen shift"}, {"product": "C#C/N=C/C.F", "reaction_energy": 28.2, "barrier": 82.4, "error": 0.4, "type": "loss of hydrogen fluoride"}]}

{"reactant": "CC[C@H](S)[C@@H](F)C1CC1", "reactions_kcal_mol": [{"product": "CC/C(S)=C\\C1CC1.F", "reaction_energy": 12.7, "barrier": 61.1, "error": 0.6, "type": "loss of hydrogen fluoride"}, {"product": "CCC(S)C=C1CC1.F", "reaction_energy": 25.4, "barrier": 69.3, "error": 0.6, "type": "loss of hydrogen fluoride"}, {"product": "C=CC[C@H](F)[C@@H](S)CC", "reaction_energy": -4.8, "barrier": 69.5, "error": 0.7}, {"product": "C/C=C/C(F)C1CC1.S", "reaction_energy": 21.1, "barrier": 74.2, "error": 0.7, "type": "loss of hydrogen sulfide"}, {"product": "CC.FC(C=S)C1CC1", "reaction_energy": 25.1, "barrier": 89.3, "error": 2.1, "type": "loss of ethane"}]}

{"reactant": "C#COCN.O=C1[C@H]2[C@H](S)[C@@H]12", "reactions_kcal_mol": [{"product": "NCO[C]CS[C@H]1[C@@H]2C(=O)[C@H]12", "reaction_energy": -3.5, "barrier": 35.8, "error": 2.1, "type": "addition"}]}

{"reactant": "CO[C@]([SiH3])(CCl)[C@]1(C)S[C@@H]1C", "reactions_kcal_mol": [{"product": "C=C([C@@H](C)S)[C@@]([SiH3])(CCl)OC", "reaction_energy": 4.1, "barrier": 57.2, "error": 0.8}, {"product": "C[CH-]/[S+]=C(\\C)C([SiH3])(CCl)OC", "reaction_energy": 33.1, "barrier": 58.1, "error": 0.8, "type": "ring opening"}, {"product": "C=C[C@@](C)(S)[C@@]([SiH3])(CCl)OC", "reaction_energy": 7.5, "barrier": 62.0, "error": 0.8}, {"product": "CO.C[C@H]1S[C@@]1(C)/C([SiH3])=C/Cl", "reaction_energy": 4.9, "barrier": 64.0, "error": 0.8, "type": "loss of methanol"}, {"product": "CO[C@]([SiH3])(CCl)[C@@H](C)C(C)=S", "reaction_energy": -3.3, "barrier": 66.5, "error": 2.2}]}